O=CCCCl with 6 partners: lowest computed barriers found (gas phase, electronic energies; relative to separate molecules; from a machine-learned potential, ±3 kJ/mol)

| partner | products | barrier (kJ/mol) | reaction energy (kJ/mol) |
|---|---|---|---|
| methylenetrimethylphosphorane | CP(C)(C)(C)O/C=C\CCl | 27 | -76 |
| acetic acid | CC(=O)OC(O)CCCl | 59 | -61 |
| vinyl alcohol | O=CCC(O)CCCl | 62 | -110 |
| cyclopentadiene | ClCC[C@H]1O[C@@H]2C=C[C@H]1C2 | 98 | -45 |
| methyl vinyl ether | COC(C)O/C=C\CCl | 136 | -50 |
| phosphine | OC(P)CCCl | 177 | -56 |